Lowest calculated barriers found (electronic energies, gas phase; reactants and products apart; closed-shell steps only)

**C/C=N\C/C(C)=C\O**

| product | barrier (kJ/mol) | reaction energy (kJ/mol) |
|---|---|---|
| CCN1CC1(C)C=O | 194 ± 2 | 37 ± 2 |
| C=CN1CC1(C)CO | 234 ± 3 | 78 ± 2 |
| C=C=CO.C=NCC | 322 ± 2 | 195 ± 2 |

**C=COC(N)=S.FC12CC1=N2**

| product | barrier (kJ/mol) | reaction energy (kJ/mol) |
|---|---|---|
| C[C@@H](OC(N)=S)N1C2=C[C@]21F | 135 ± 3 | -26 ± 3 |
| C=CO[C@@](N)(S)N1C2=C[C@]21F | 174 ± 3 | 86 ± 3 |
| C=COC(=S)NC1(F)C[C]N1 | 225 ± 3 | -88 ± 3 |

**C/C=C(\N[SiH3])C(C)(C)Cl**

| product | barrier (kJ/mol) | reaction energy (kJ/mol) |
|---|---|---|
| CC/C(=N/[SiH3])C(C)(C)Cl | 296 ± 3 | 15 ± 3 |
| CC(C)Cl.CC=C=N[SiH3] | 446 ± 3 | 116 ± 3 |
| CC#CN[SiH3].CC(C)Cl | 524 ± 3 | 167 ± 3 |

**CCC1(C)C=CC=C1Br**

| product | barrier (kJ/mol) | reaction energy (kJ/mol) |
|---|---|---|
| CCC1=C(Br)C=CC1C | 184 ± 3 | -5 ± 3 |
| CCC1=CC=CC1(C)Br | 190 ± 3 | -10 ± 3 |
| CCC1C=CC(Br)=C1C | 190 ± 3 | -6 ± 3 |
| CCC1(Br)C=CC=C1C | 193 ± 3 | -11 ± 3 |
| C=C.CC1=C(Br)CC=C1 | 227 ± 3 | 105 ± 3 |
| CC[C@@]12C[C@@H]1C=C[C@H]2Br | 315 ± 3 | 33 ± 3 |

**NOC1=COC[C@@]2(O)C[C@@H]12**

| product | barrier (kJ/mol) | reaction energy (kJ/mol) |
|---|---|---|
| C=C(O)C/C=C(\C=O)ON | 179 ± 3 | -57 ± 3 |
| NOC1=C[C@@]2(O)CO[C@@H]1C2 | 202 ± 9 | -51 ± 3 |
| NOC1=COCC(=O)CC1 | 284 ± 3 | -74 ± 3 |
| CC1C(=O)COC=C1ON | 287 ± 3 | -84 ± 3 |

**CCCC(F)(C=C=O)CO**

| product | barrier (kJ/mol) | reaction energy (kJ/mol) |
|---|---|---|
| CC/C=C(/C=C=O)CO.F | 187 ± 3 | 66 ± 3 |
| CCCC1(F)C=C(O)OC1 | 192 ± 3 | -38 ± 3 |
| CCCC1(F)COC(=O)C1 | 202 ± 3 | -128 ± 3 |
| CCC/C(C=C=O)=C\O.F | 231 ± 3 | 53 ± 3 |
| CCCC(=C=C=O)CO.F | 254 ± 3 | 117 ± 3 |
| CCC[C@@]1(F)CC(=O)[C@@H]1O | 322 ± 3 | -1 ± 3 |
| C#CO.CC/C=C(\F)CO | 330 ± 3 | 250 ± 3 |
| C=C=O.CCC/C(F)=C\O | 396 ± 3 | 113 ± 3 |

**CC#CC[SiH3].COC1C=C1F**

| product | barrier (kJ/mol) | reaction energy (kJ/mol) |
|---|---|---|
| C=C=C(C[SiH3])[C@@]1(F)C[C@@H]1OC | 106 ± 3 | -196 ± 3 |
| C=C=C(C[SiH3])[C@@H]1[C@@H](F)[C@H]1OC | 119 ± 3 | -184 ± 3 |

**C=C(C)/C(C)=C/C(O)CC**

| product | barrier (kJ/mol) | reaction energy (kJ/mol) |
|---|---|---|
| CC[C@@H]1O[C@H]1C(C)=C(C)C | 295 ± 2 | 49 ± 2 |

**C=C(CC)N(C)C1(CC)CO1**

| product | barrier (kJ/mol) | reaction energy (kJ/mol) |
|---|---|---|
| C=C(CC)N(C)CC(=O)CC | 273 ± 9 | -91 ± 3 |

**CSC1(C)COCS1**

| product | barrier (kJ/mol) | reaction energy (kJ/mol) |
|---|---|---|
| CS/C(C)=C\OCS | 260 ± 2 | 73 ± 2 |
| C=C1COCS1.CS | 276 ± 9 | 99 ± 2 |
| C[C-]1COCS[S+]1C | 288 ± 9 | 186 ± 2 |
| CSC(C)COC=S | 288 ± 9 | 15 ± 2 |
| CC1(C)COCSS1 | 327 ± 2 | -38 ± 2 |
| CS[C@@H]1OCS[C@@H]1C | 391 ± 2 | -5 ± 2 |

**CC#CSCC(N)OC**

| product | barrier (kJ/mol) | reaction energy (kJ/mol) |
|---|---|---|
| C=C(N)OC.CC=C=S | 202 ± 3 | 29 ± 3 |
| CC#CSCC=N.CO | 249 ± 3 | 76 ± 3 |
| COC(N)CC(C)=C=S | 270 ± 9 | -52 ± 3 |
| CO[C@@H]1CS[C][C@H](C)N1 | 295 ± 3 | 69 ± 3 |

**C=C1N[C@H]2C[C@H](C2)O1**

| product | barrier (kJ/mol) | reaction energy (kJ/mol) |
|---|---|---|
| CC1=N[C@H]2C[C@H](C2)O1 | 230 ± 2 | -70 ± 2 |
| CC(=O)NC1C=CC1 | 239 ± 3 | -69 ± 2 |
| C=C=N[C@H]1C[C@@H](O)C1 | 347 ± 2 | 49 ± 2 |
| C=C1N=CCC(C)O1 | 373 ± 2 | -78 ± 2 |